Computed reactions, easiest found (gas phase, no zero-point energy; reactants and products apart; closed-shell steps only)

Reactions of CC1=N[C]CO1.NCPCF

| product | reaction energy (kJ/mol) | barrier (kJ/mol) |
|---|---|---|
| CC1=NC(=[PH](CN)CF)CO1 | -137 ± 3 | -10 ± 3 |
| CC1=N[C@@H]([C@H](F)PCN)CO1 | -323 ± 3 | 151 ± 3 |

Reactions of C#[N+][O-].NCCF

| product | reaction energy (kJ/mol) | barrier (kJ/mol) |
|---|---|---|
| NCCF.[C-]#[N+]O | 61 ± 2 | 76 ± 2 |
| O/N=C\NCCF | -143 ± 2 | 77 ± 2 |
| NC(/C=N\O)CF | -140 ± 2 | 211 ± 2 |
| NCC(F)/C=N\O | -143 ± 2 | 221 ± 2 |
| NCCO/N=C\F | -105 ± 2 | 308 ± 3 |

Reactions of BO.CC(=O)OC(=O)CN(C)C

| product | reaction energy (kJ/mol) | barrier (kJ/mol) |
|---|---|---|
| CC(=O)OC(CN(C)C)OBO | -194 ± 4 | 72 ± 4 |
| BOC(C)=O.CN(C)CC(=O)O | -15 ± 4 | 175 ± 4 |
| BOC(=O)OC(=O)CN(C)C.C | 27 ± 4 | 362 ± 4 |

Reactions of C=CC(C)/C=C(\C)C=N

| product | reaction energy (kJ/mol) | barrier (kJ/mol) |
|---|---|---|
| C=C(C=N)C1[C@@H](C)[C@@H]1C | 23 ± 3 | 173 ± 3 |
| C=C[C@@]1(C)C[C@@]1(C)C=N | 39 ± 3 | 274 ± 3 |

Reactions of CF.NO

| product | reaction energy (kJ/mol) | barrier (kJ/mol) |
|---|---|---|
| CNO.F | -39 ± 1 | 263 ± 1 |
| CON.F | -17 ± 1 | 268 ± 1 |
| NOCF.[H][H] | 47 ± 1 | 459 ± 1 |

Reactions of C#CC(=S)C(C)=O

| product | reaction energy (kJ/mol) | barrier (kJ/mol) |
|---|---|---|
| C#CC(=[SH+])C(=C)[O-] | 154 ± 9 | 232 ± 9 |
| CC(=O)C1=C=CS1 | 229 ± 9 | 269 ± 9 |
| C=C=C=S.C=C=O | 108 ± 2 | 280 ± 2 |
| C#CC(=S)C(=C)O | 8 ± 2 | 293 ± 2 |
| C#CC1SCC1=O | 3 ± 2 | 321 ± 9 |

Reactions of C=C(S[SiH](C)C)C(C)NC

| product | reaction energy (kJ/mol) | barrier (kJ/mol) |
|---|---|---|
| C/C=C(/C)S[SiH](C)C.C=N | 58 ± 3 | 233 ± 3 |
| C=[SiH]C.CNC(C)C(C)=S | 268 ± 3 | 269 ± 3 |
| C=C(SC)C(C)N[SiH](C)C | -13 ± 3 | 311 ± 3 |
| C.C=C1S[Si](C)(C)NC1C | -117 ± 3 | 324 ± 3 |
| C=C=C(C)NC.C[SiH](C)S | 125 ± 3 | 357 ± 3 |

Reactions of FCOc1ccccc1.c1ccoc1

| product | reaction energy (kJ/mol) | barrier (kJ/mol) |
|---|---|---|
| FCOC1=C[C@@H]2C=C[C@H]1[C@@H]1C=CO[C@H]21 | 66 ± 4 | 181 ± 4 |

Reactions of BC.FCC(F)F

| product | reaction energy (kJ/mol) | barrier (kJ/mol) |
|---|---|---|
| CBC(F)C(F)F.[H][H] | 10 ± 2 | 107 ± 2 |
| BC(F)C(F)F.C | 1 ± 2 | 138 ± 2 |
| BC(F)(F)CF.C | 20 ± 2 | 145 ± 2 |
| CBF.CC(F)F | -258 ± 2 | 207 ± 2 |

Reactions of C1=CCC=C1.O=C(O)CF

| product | reaction energy (kJ/mol) | barrier (kJ/mol) |
|---|---|---|
| O[C@@]1(CF)O[C@@H]2C=C[C@H]1C2 | 12 ± 3 | 126 ± 3 |
| O[C@@]1(CF)O[C@H]2C=C[C@@H]1C2 | 12 ± 3 | 127 ± 3 |
| OC(O)(CF)C1C=CC=C1 | -16 ± 3 | 155 ± 3 |
| O=C(O)[C@@H](F)[C@H]1C=CCC1 | -94 ± 3 | 204 ± 3 |

Reactions of C#N.CC(=O)OC(=O)CS(C)(=O)=O

| product | reaction energy (kJ/mol) | barrier (kJ/mol) |
|---|---|---|
| C=C(OC=N)OC(=O)CS(C)(=O)=O | 59 ± 4 | 199 ± 4 |
| CC(=O)OC(=O)C=S(C)(=O)OC=N | 120 ± 4 | 208 ± 4 |
| C=S(=O)(CC(=O)OC(C)=O)OC=N | 172 ± 4 | 246 ± 4 |

Reactions of C=[N+](C)[O-].CC(=O)OC(=O)CC(C)C

| product | reaction energy (kJ/mol) | barrier (kJ/mol) |
|---|---|---|
| C=[N+]([O-])C(C)(OC)OC(=O)CC(C)C | 22 ± 4 | 355 ± 4 |